[R]C=CC(=O)OC with phosphaethene ([4+2] cycloaddition): computed barriers against R (gas phase, no zero-point energy; relative to separate molecules; lowest routes found; ±0.8 kcal/mol)

R = silyl: C=P.COC(=O)/C=C/[SiH3] → COC1=CC([SiH3])CPO1

| R | barrier (kcal/mol) | reaction energy (kcal/mol) |
|---|---|---|
| dihydroxyboryl | 17.7 | -25.5 |
| cyclopropyl | 21.3 | -24.8 |
| cyano | 18.5 | -27.6 |
| dimethylamino | 18.2 | -17.4 |
| isopropyl | 18.6 | -24.4 |
| cyclobutyl | 17.9 | -25.3 |
| ethynyl | 19.4 | -24.5 |
| H | 17.9 | -27.2 |
| ethyl | 19.5 | -25.3 |
| carbamoyl | 19.4 | -28.7 |
| silyl | 18.1 | -25.5 |
| acetamido | 17.9 | -23.7 |